Computed reactions, easiest found (gas phase, electronic energies; products apart, ions in contact; ±0.5 kcal/mol)

reaction, reaction energy, barrier (kcal/mol)
COc1ccc(C/C=N/[OH2+])cc1 >> C[O+]=C1C=CC2(C=C1)CC=N2.O  -20.1  6.0
COC1OC=C(F)S1 >> CO[C@H]1O[C@@H]1C(F)=S  +9.6  50.8
COC1OC=C(F)S1 >> CS/C(F)=C\OC=O  -15.5  63.4
COC1OC=C(F)S1 >> CO[C@H]1O[C][C@@H](F)S1  +39.5  63.6
COC1OC=C(F)S1 >> CO.Fc1co[c-][s+]1  +42.6  63.6
COC1OC=C(F)S1 >> CO/C(F)=C\OC=S  +6.2  84.7
CC1CB1CCP >> C=CCBCCP  -8.6  17.4
CC1CB1CCP >> C=C(C)BCCP  -12.0  34.1
CC1CB1CCP >> C=CB(C)CCP  -22.0  39.7
CC1CB1CCP >> C/C=C\BCCP  -13.9  40.4
C=CC(CO)[Se]C >> C[Se]C/C=C/CO  0.0  44.7
C=CC(CO)[Se]C >> C/C=C/[Se]C.C=O  +20.2  47.7
C=CC(CO)[Se]C >> C=CC(=C)[Se]C.O  +10.3  66.8
C=CC(CO)[Se]C >> C[Se][C@H]1CO[C@@H]1C  +8.3  72.3
C=CC(CO)[Se]C >> C[Se]C1CCOC1  -6.4  78.1
C=CC(CO)[Se]C >> C=CC[Se]C.C=O  +20.0  91.9